Calculated relative energies of isomers, kcal/mol (electronic energies, gas phase; best shapes found; ±0.7 kcal/mol)

isomer,energy
C=C(C)[C@@H]1NCC[C@@H]1C,0.0
C=NC(C(=C)C)C(C)C,10.3
C=C(C)[C@@H]1[NH2+]C[CH-][C@@H]1C,74.3

---

isomer,energy
C=CC(=N)C(N)(O)CCCl,0.0
NC(O)(CCCl)C1=CCN1,20.9
N[C@@]1(CCCl)O[C@]12CCN2,22.2